Computed barriers and reaction energies (gas phase, no zero-point energy; products apart; closed-shell steps only; machine-learned potential)

reactant: C=C(/C([SiH3])=N\[CH3:2])[BH:1]C
product: C=C1C([SiH3])=N[CH2:2][B:1]1C.[H:3][H:4]
bonds: broken B1-H3, C2-H4; formed B1-C2, H3-H4
barrier: 1.22 ± 0.03 eV
reaction energy: 0.24 ± 0.03 eV

reactant: CB[C:2](/C(=N\C)[SiH3:3])=[CH2:1]
product: CB[C:2]1([CH3:1])/C(=N\C)[SiH2:3]1
bonds: broken Si3-H4; formed C1-H4, C2-Si3
barrier: 1.97 ± 0.02 eV
reaction energy: 0.35 ± 0.02 eV

reactant: C=C(BC)/C([SiH3:1])=[N:2]\C
product: C=C(BC)C(=[SiH2:1])[NH:2]C
bonds: broken Si1-H3; formed N2-H3
barrier: 2.11 ± 0.03 eV
reaction energy: 0.66 ± 0.02 eV

reactant: CBC(/C([SiH3])=[N:2]\C)=[CH2:1]
product: CBC1=C([SiH3])[N:2](C)[CH2:1]1
bonds: formed C1-N2
barrier: 2.24 ± 0.03 eV
reaction energy: 0.23 ± 0.02 eV

reactant: C/N=C(/[SiH3])[C:2](=[CH2:1])[BH:3]C
product: C/N=C(/[SiH3])[CH:2]1[CH2:1][B:3]1C
bonds: broken B3-H4; formed C1-B3, C2-H4
barrier: 2.52 ± 0.03 eV
reaction energy: 0.46 ± 0.02 eV

reactant: CB[C:2](=[CH2:1])/[C:3]([SiH3])=N\[CH3:4]
product: CB[C@H:2]1[CH2:1][C@:3]1([SiH3])N=[CH2:4]
bonds: broken C4-H5; formed C1-C3, C2-H5
barrier: 2.72 ± 0.03 eV
reaction energy: 0.31 ± 0.02 eV

reactant: C=[C:1]=C(CCBr)[CH:2](N)[CH2:3][CH3:4]
product: C=[CH:1]/C(CCBr)=[CH:2]/N.[CH2:3]=[CH2:4]
bonds: broken C2-C3, C4-H5; formed C1-H5
barrier: 2.30 ± 0.03 eV
reaction energy: 0.31 ± 0.03 eV

reactant: CCC(C(=C=[CH2:1])CCBr)[NH2:2]
product: CCC([C-](C#[CH:1])CCBr)[NH3+:2]
bonds: broken C1-H3; formed N2-H3
barrier: 2.45 ± 0.03 eV
reaction energy: 2.40 ± 0.03 eV

reactant: C=C=[C:1](CCBr)[CH:2](CC)[NH2:3]
product: C=C=[CH:1]CCBr.CC[CH:2]=[NH:3]
bonds: broken C1-C2, N3-H4; formed C1-H4
barrier: 3.33 ± 0.09 eV
reaction energy: 0.87 ± 0.03 eV

reactant: C=C=C(CCBr)[CH:1]([NH2:2])[CH2:3]C
product: C=C=C(CCBr)[CH:1]=[NH:2].C[CH3:3]
bonds: broken C1-C3, N2-H4; formed C3-H4
barrier: 4.44 ± 0.03 eV
reaction energy: 0.70 ± 0.03 eV

reactant: CC[CH:1](N(C)C)[CH2:2][F:3]
product: CC[C:1](N(C)C)=[CH2:2].[FH:3]
bonds: broken C1-H4, C2-F3; formed F3-H4
barrier: 2.74 ± 0.03 eV
reaction energy: 0.23 ± 0.02 eV

reactant: CCC([CH2:1]F)[N:2](C)C
product: CCC([CH-:1]F)[NH+:2](C)C
bonds: broken C1-H3; formed N2-H3
barrier: 2.89 ± 0.02 eV
reaction energy: 2.75 ± 0.02 eV

reactant: CCC(N(C)[CH3:3])[CH2:1][F:2]
product: CCC1N(C)[CH2:3][CH2:1]1.[FH:2]
bonds: broken C1-F2, C3-H4; formed C1-C3, F2-H4
barrier: 3.99 ± 0.03 eV
reaction energy: 0.40 ± 0.02 eV

reactant: CN(C)[CH:2]([CH2:1]C)[CH2:3]F
product: CN(C)/[CH:2]=[CH:1]/C.F[CH3:3]
bonds: broken C1-H4, C2-C3; formed C3-H4
barrier: 4.06 ± 0.02 eV
reaction energy: 0.84 ± 0.02 eV